Easiest reactions found, calculated (gas phase, no zero-point energy; reactants and products apart; closed-shell steps only)

**C1=C2CN=C2C1**
→ C=C=CCC#N: Ea = 19.8 ± 2.1 kcal/mol, energy change -71.2 ± 0.5 kcal/mol
→ C=CC1=C=NC1: Ea = 29.3 ± 2.1 kcal/mol, energy change 3.8 ± 2.1 kcal/mol  (ring opening)

**CCN1C2=C1CC2**
→ C1C[C@@]23CCN2[C@@H]13: Ea = 28.0 ± 2.1 kcal/mol, energy change -67.7 ± 0.5 kcal/mol
→ C=C1C(=C)N1CC: Ea = 42.6 ± 2.1 kcal/mol, energy change -65.0 ± 0.5 kcal/mol  (ring opening)

**CC1C=C(Cl)SC1**
→ C[C@@H]1C[C@H]1C(=S)Cl: Ea = 63.9 ± 2.1 kcal/mol, energy change 15.6 ± 0.5 kcal/mol  ([1,3] shift of a group)
→ CC(C)=CC(=S)Cl: Ea = 68.3 ± 0.5 kcal/mol, energy change 8.7 ± 0.5 kcal/mol
→ C=C(C)CC(=S)Cl: Ea = 71.8 ± 0.6 kcal/mol, energy change 12.2 ± 0.5 kcal/mol
→ CC/C=C\C(=S)Cl: Ea = 77.2 ± 0.5 kcal/mol, energy change 13.1 ± 0.5 kcal/mol
→ C=CC(C)C(=S)Cl: Ea = 86.7 ± 2.1 kcal/mol, energy change 14.5 ± 0.5 kcal/mol
→ Cl[C@@H]1SC[C@H]2C[C@H]21: Ea = 88.3 ± 0.5 kcal/mol, energy change 4.9 ± 0.5 kcal/mol
→ CC1C=C[S+](Cl)[CH-]1: Ea = 92.7 ± 0.5 kcal/mol, energy change 26.1 ± 0.5 kcal/mol

**NC1=CNCNC1=O**
→ NC1=CNCN=C1O: Ea = 47.4 ± 0.6 kcal/mol, energy change 12.2 ± 0.6 kcal/mol  ([1,3] hydrogen shift)
→ C=N/C=C(/N)C(N)=O: Ea = 55.4 ± 0.6 kcal/mol, energy change 5.4 ± 0.6 kcal/mol
→ NC1=C[NH2+]CN=C1[O-]: Ea = 60.2 ± 0.6 kcal/mol, energy change 38.8 ± 0.6 kcal/mol  (hydrogen shift)
→ C=N.N=CC(N)=C=O: Ea = 60.9 ± 0.6 kcal/mol, energy change 57.5 ± 0.6 kcal/mol  (retro-[4+2] cycloaddition)
→ C=NC(=O)C(N)C=N: Ea = 86.2 ± 0.6 kcal/mol, energy change 26.3 ± 0.6 kcal/mol

**N=CON.N=c1[nH]cc(Br)s1**
→ N=C(/N=C/ON)N/C=C(\S)Br: Ea = 38.5 ± 0.8 kcal/mol, energy change -4.1 ± 0.8 kcal/mol
→ N=CON[C@@H]1NC(=N)S[C@H]1Br: Ea = 49.9 ± 0.8 kcal/mol, energy change -18.9 ± 0.8 kcal/mol  (addition)
→ N=C1N=CC(Br)(NCON)S1: Ea = 60.6 ± 0.8 kcal/mol, energy change -5.6 ± 0.8 kcal/mol  (addition)

**N[C@@](O)(F)[C@@H]1CCO1**
→ F.NC(=O)C1CCO1: Ea = 24.8 ± 0.6 kcal/mol, energy change -1.8 ± 0.6 kcal/mol  (loss of hydrogen fluoride)
→ N.O=C(F)C1CCO1: Ea = 37.3 ± 0.6 kcal/mol, energy change 10.3 ± 0.6 kcal/mol  (loss of ammonia)
→ F.N=C(O)C1CCO1: Ea = 45.4 ± 0.6 kcal/mol, energy change 10.6 ± 0.6 kcal/mol  (loss of hydrogen fluoride)
→ N=C(F)C1CCO1.O: Ea = 61.8 ± 0.6 kcal/mol, energy change 17.8 ± 0.6 kcal/mol  (loss of water)
→ C=CC(N)(O)F.C=O: Ea = 68.4 ± 0.6 kcal/mol, energy change 14.4 ± 0.6 kcal/mol  (retro-[2+2] cycloaddition)
→ N=C(F)C(O)CCO: Ea = 75.6 ± 0.6 kcal/mol, energy change -5.2 ± 0.6 kcal/mol